Easiest reactions found, calculated (electronic energies, gas phase; reactants and products apart; from a machine-learned potential, ±2 kJ/mol)

reaction, reaction energy, barrier (kJ/mol)
BO.O=C(F)CO>>O=C(F)CO[BH2-][OH2+]  -38  58
BO.O=C(F)CO>>O=CCO.OBF  -157  104
BO.O=C(F)CO>>BOC(=O)CO.F  12  163
BO.O=C(F)CBr>>OBOC(F)CBr  -195  77
BO.O=C(F)CBr>>FC1(CBr)O[BH2-][OH+]1  36  85
BO.O=C(F)CBr>>O=CCBr.OBF  -161  99
BO.O=C(F)CBr>>BOC(=O)CBr.F  1  169
BO.O=C(F)CBr>>BOC(O)(F)CBr  -25  171
BO.O=C(F)CBr>>O=C(F)C(Br)BO.[H][H]  -7  188